[R]CC(=O)OC(=O)CP(C)C ([1,3] hydrogen shift): calculated barriers for 5 substituents R (electronic energies, gas phase; closed-shell steps only; lowest routes found; ±3 kJ/mol)

R = dihydroxyboryl: CP(C)CC(=O)OC(=O)CB(O)O → CP(C)/C=C(\O)OC(=O)CB(O)O

barrier, kJ/mol
CP(C)CC(=O)OC(=O)CN → CP(C)/C=C(\O)OC(=O)CN: 301
CP(C)CC(=O)OC(=O)CC(=O)O → CP(C)/C=C(\O)OC(=O)CC(=O)O: 307
CP(C)CC(=O)OC(=O)C[SiH3] → CP(C)/C=C(\O)OC(=O)C[SiH3]: 315
CC(=O)OC(=O)CP(C)C → CC(=O)O/C(O)=C/P(C)C: 317
CP(C)CC(=O)OC(=O)CB(O)O → CP(C)/C=C(\O)OC(=O)CB(O)O: 321